Reactions found by calculation (electronic energies, gas phase; products apart; ±3 kJ/mol)

CC/[C:4](O)=C(/Cl)[O:3][CH2:2][CH3:1]>>CC[CH:4](O)C(Cl)=[O:3].[CH2:1]=[CH2:2]
broken C1–H5, C2–O3; formed C4–H5
energy change 13 kJ/mol   barrier 164 kJ/mol

CC/C(=[C:3](\[O:2][CH2:1]C)[Cl:4])[OH:5]>>CCC([C:3]([CH2:1]C)=[O:2])=[O:5].[ClH:4]
broken C1–O2, C3–Cl4, O5–H6; formed C1–C3, Cl4–H6
energy change -53 kJ/mol   barrier 299 kJ/mol

CCO/C(Cl)=[C:1](/[OH:2])[CH2:3]C>>CCOC(Cl)=[C:1]=[CH:3]C.[OH2:2]
broken C1–O2, C3–H4; formed O2–H4
energy change 132 kJ/mol   barrier 381 kJ/mol

CCO/C(Cl)=[C:1](/[OH:2])[CH2:3]C>>CCOC(Cl)=[C:1]=[O:2].C[CH3:3]
broken C1–C3, O2–H4; formed C3–H4
energy change 142 kJ/mol   barrier 405 kJ/mol